Computed reactions, easiest found (electronic energies, gas phase; products apart; machine-learned potential, ±0.8 kcal/mol)

reactant: C=NN1C=C[C@]1(O)C[C@H](N)Cl
product: C=[NH+]/N=C/C=C(/[O-])CC(N)Cl
reaction energy: -11.1 kcal/mol
barrier: 22.9 kcal/mol

reactant: C=NN1C=C[C@]1(O)C[C@H](N)Cl
product: C=N/N=C/C=C(\O)CC(N)Cl
reaction energy: -32.3 kcal/mol
barrier: 26.3 kcal/mol

reactant: C=NN1C=C[C@]1(O)C[C@H](N)Cl
product: C=NN1C=CC1(O)CC=N.Cl
reaction energy: +18.9 kcal/mol
barrier: 31.0 kcal/mol

reactant: C=NN1C=C[C@]1(O)C[C@H](N)Cl
product: C=N/N=C/CC(=O)CC(N)Cl
reaction energy: -29.1 kcal/mol
barrier: 44.9 kcal/mol

reactant: C=NN1C=C[C@]1(O)C[C@H](N)Cl
product: C/N=N/C=C\C(O)=C\C(N)Cl
reaction energy: -18.7 kcal/mol
barrier: 45.0 kcal/mol